Calculated reactions, lowest barriers found (gas phase, no zero-point energy; reactants and products apart; machine-learned potential, ±3 kJ/mol)

Reactions of CC(=C=S)C1(N)CC1
* CC1=C([S-])[NH2+]C12CC2, activation energy 81 kJ/mol; ΔE 79 kJ/mol  (ring closure (ring of 4))

Reactions of C=C1NCC1=S.FC[C@H]1C[C@@H]1Cl
* FC[C@@]1(CC2=C(S)CN2)C[C@@H]1Cl, activation energy 220 kJ/mol; ΔE -84 kJ/mol  (addition)
* F[C@H](CC1=C(S)CN1)[C@H]1C[C@@H]1Cl, activation energy 254 kJ/mol; ΔE -85 kJ/mol  (addition)

Reactions of CC1(Br)SC=C1N(N)S
* CC1(Br)SC/C1=[N+](/N)[S-], activation energy 107 kJ/mol; ΔE -43 kJ/mol  ([1,4] hydrogen shift)
* C/C(Br)=C(\C=S)N(N)S, activation energy 107 kJ/mol; ΔE -3 kJ/mol  (ring opening)
* CC1(Br)SC=C1N([NH3+])[S-], activation energy 136 kJ/mol; ΔE 96 kJ/mol  ([1,3] hydrogen shift)
* Br.CC1=C(C=S)N(S)N1, activation energy 204 kJ/mol; ΔE 79 kJ/mol  (loss of hydrogen bromide)